Calculated reaction energies (gas phase, electronic energies; reactants and products apart; machine-learned potential, ±0.02 eV)

Start: COC/C=C/C#N.F

| product | reaction energy (eV) |
|---|---|
| COC/C=C/C(=N)F | -0.20 |
| COCC(F)CC#N | -0.57 |
| COCCC(F)C#N | -0.37 |
| COCC(F)C=C=N | +0.60 |
| CF.N#C/C=C/CO | +0.19 |